Calculated reactions, lowest barriers found (gas phase, electronic energies; products apart; closed-shell steps only)

# C/C=C(/[SiH3])SC
  C/C=C\[SiH2]SC   barrier 292 ± 2 kJ/mol; energy change -90 ± 2 kJ/mol
  CC=C=[SiH2].CS   barrier 328 ± 2 kJ/mol; energy change 211 ± 2 kJ/mol  (loss of methanethiol)

# C=C(C)C(C)COCN
  C=C(C)C(C)CO.C=N   barrier 242 ± 3 kJ/mol; energy change 72 ± 3 kJ/mol
  C=C(C)C(C)C=O.CN   barrier 288 ± 3 kJ/mol; energy change 36 ± 3 kJ/mol  (loss of methylamine)
  CC(COCN)C1CC1   barrier 330 ± 9 kJ/mol; energy change 36 ± 3 kJ/mol
  C[C@@H]1CO[C@@H](N)C[C@@H]1C   barrier 426 ± 3 kJ/mol; energy change -97 ± 3 kJ/mol

# C=C1CSC(CC)O1
  C/C=C/SCC(C)=O   barrier 218 ± 2 kJ/mol; energy change -6 ± 2 kJ/mol
  C/C=C\SCC(C)=O   barrier 227 ± 3 kJ/mol; energy change -6 ± 2 kJ/mol
  C=C(O)CS/C=C\C   barrier 273 ± 2 kJ/mol; energy change 44 ± 2 kJ/mol
  CCC=S.O=C1CC1   barrier 287 ± 3 kJ/mol; energy change 197 ± 2 kJ/mol
  C=C(C)OC(=S)CC   barrier 301 ± 9 kJ/mol; energy change 16 ± 2 kJ/mol
  C=C(C[S-])/[O+]=C/CC   barrier 311 ± 9 kJ/mol; energy change 297 ± 9 kJ/mol  (ring opening)
  C=C=CSC(O)CC   barrier 377 ± 2 kJ/mol; energy change 109 ± 2 kJ/mol
  C[C@@H]1[C@@H]2O[C@@]1(C)CS2   barrier 407 ± 2 kJ/mol; energy change 32 ± 2 kJ/mol

# ClCNC1=COC1
  C=C(C=O)NCCl   barrier 111 ± 2 kJ/mol; energy change -176 ± 2 kJ/mol  (ring opening)
  C#CNCCl.C=O   barrier 237 ± 2 kJ/mol; energy change 63 ± 2 kJ/mol  (retro-[2+2] cycloaddition)